Lowest calculated barriers found (gas phase, no zero-point energy; products apart; ±2 kJ/mol)

C=C/N=C1\NCCS1

| product | barrier (kJ/mol) | reaction energy (kJ/mol) |
|---|---|---|
| C/C=N\C1=NCCS1 | 126 | -12 |
| C=C/N=C1\[NH2+]C[CH-]S1 | 337 | +315 |
| C/C=N\[C@@]12NC[C@@H]1S2 | 376 | +152 |


CB(C)Cc1ccc(F)cc1

| product | barrier (kJ/mol) | reaction energy (kJ/mol) |
|---|---|---|
| CB(C)[C@@]12C=CC(F)=C[C@@H]1C2 | 228 | +138 |
| CB1CC2=CCC(F)=CC2C1 | 413 | +77 |


CC(CN)/C(Cl)=C/Cl

| product | barrier (kJ/mol) | reaction energy (kJ/mol) |
|---|---|---|
| C/C=C(\Cl)CCl.C=N | 225 | +93 |
| C=C(C)/C(Cl)=C/Cl.N | 279 | +52 |
| CC(C=N)/C(Cl)=C/Cl.[H][H] | 458 | +133 |